Loss of hydrogen chloride, calculated reaction energy and barrier (electronic energies, gas phase; products apart; closed-shell steps only; from a machine-learned potential, ±3 kJ/mol)

(reaction energy, barrier; kJ/mol)
- CC1=N[C@@H](Cl)N[C@@]1(C)N → CC1=NC=NC1(C)N.Cl: 46, 70
- C=C(C)C(=C=S)C(C)(S)Cl → C=C(C)C(=C=S)C(C)=S.Cl: 32, 121
- CP(C)COCCCl → C=COCP(C)C.Cl: 55, 268
- C=C(Cl)C(C)COPOC → C=C=C(C)COPOC.Cl: 128, 296